Addition, calculated (electronic energies, gas phase; relative to separate molecules; closed-shell steps only; machine-learned potential, ±3 kJ/mol)

(barrier, reaction energy; kJ/mol)
- C=CO.CCN=C=N → CCN=C=NC(C)O: 189, -90
- N=C=NCc1ccccc1.NO → N=C=NCC1=CC=CCC1NO: 261, 49
- C=C/C=C(\C)O.C=CO/N=C/C → C=C[C@H](C(C)=O)[C@H](C)O/N=C/C: 116, -128
- N=C=NCC1CO1.O=CO → OC(O)N=C=NCC1CO1: 182, 5
- C=CO.N=C=NCC1CO1 → O=CCN/C=N\CC1CO1: 269, -70
- COCN=C=N.Nc1ccccc1 → CO/C=N\C(=N)C1C=C(N)C=CC1: 219, 17
- CC(=O)NCN=C=N.[SiH4] → CC(=O)NC/N=C/N[SiH3]: 152, -173
- CO.CS(=O)C1=CC(=O)NC1=O → COC1C(=O)NC(=O)C1S(C)=O: 159, -70
- CCO.CP(C)CN=C=N → CCO/C(N)=N\CP(C)C: 158, -88
- CBC.N#CCC1=CC(=O)NC1=O → CB(C)/N=C\CC1=CC(=O)NC1=O: 46, -150